Calculated reaction path (gas phase, electronic energies; ±0.03 eV)

C=CP1CCCCC1=S → CC1[S+]2C3=P12CCC[CH-]3

Reactant (Å):
C -0.1 3.0 -1.1
C 0.4 1.9 -1.6
P -0.3 0.2 -1.2
C -1.0 0.4 0.4
C -1.3 -1.0 1.1
C -0.2 -2.1 0.7
C 1.2 -1.4 0.5
C 1.3 -0.6 -0.7
S 2.6 -0.6 -1.6
H 0.3 4.0 -1.3
H -0.9 3.0 -0.3
H 1.2 1.9 -2.3
H -1.9 0.9 0.4
H -0.3 1.0 1.1
H -2.3 -1.4 0.7
H -1.4 -0.9 2.1
H -0.2 -2.8 1.5
H -0.5 -2.6 -0.2
H 1.4 -0.8 1.4
H 2.0 -2.2 0.5

Transition state (Å), 2.31 eV above it:
C 1.1 1.7 0.1
C 0.6 1.7 -1.2
P -0.6 0.4 -1.6
C -1.7 0.3 -0.1
C -1.5 -1.1 0.5
C -0.1 -1.3 1.1
C 1.0 -1.1 0.1
C 0.7 -0.8 -1.2
S 1.9 -0.6 -2.4
H 2.0 2.3 0.3
H 0.3 1.8 0.9
H 1.1 2.2 -2.0
H -2.7 0.4 -0.4
H -1.5 1.1 0.6
H -1.7 -1.9 -0.2
H -2.3 -1.2 1.3
H 0.0 -0.6 2.0
H -0.0 -2.3 1.5
H 1.3 0.5 0.3
H 2.0 -1.5 0.4

Product (Å), at -0.22 eV:
C 1.1 2.3 -0.3
C 0.8 1.5 -1.5
P -0.6 0.2 -1.4
C -1.4 0.2 0.3
C -1.6 -1.3 0.6
C -0.3 -2.0 1.1
C 0.9 -1.6 0.2
C 0.8 -0.8 -0.8
S 2.1 0.1 -1.7
H 2.0 2.9 -0.5
H 0.2 3.0 -0.2
H 0.7 2.0 -2.5
H -2.4 0.7 0.2
H -0.8 0.7 1.0
H -2.0 -1.8 -0.2
H -2.3 -1.4 1.4
H -0.1 -1.7 2.1
H -0.4 -3.1 1.1
H 1.2 1.8 0.6
H 1.9 -2.0 0.6

Changing bonds at start, saddle and product (Å; atoms numbered as listed): C7–H19 1.10, 1.57, 3.41; C1–H19 4.73, 1.30, 1.09; C2–S9 3.34, 2.90, 1.85; P3–S9 3.02, 2.83, 2.65